Ring closure (ring of 4), calculated barrier and reaction energy (gas phase, electronic energies; ±0.6 kcal/mol)

barrier, reaction energy in kcal/mol
- C=C(SN)/C(C)=N/C=S → CC1=C(SN)CN1C=S: 42.7, +7.0
- C=CC(=C)CNC(=S)SCCl → S=C(NCC1=CCC1)SCCl: 47.5, +10.8
- C=C/C=C(/C)C(C)(N)Cl → C[C@@](N)(Cl)[C@@]1(C)C=CC1: 48.4, +7.7
- C=CC(O)=C=N → N=C1CC=C1O: 27.6, -12.1
- S=C(Cl)C1=CCCS1 → ClC1=C2SCCC2S1: 36.6, +13.5
- C=N/C(=C\S)CC(C)N → C[C@H](N)CC1=NC[C@@H]1S: 42.5, +0.9